Computed reactions, easiest found (gas phase, electronic energies; products apart; closed-shell steps only)

**O=C1CCOC(=S)S1**
* O=C1CCO1.S=C=S, energy change 0.16 ± 0.02 eV; barrier 2.28 ± 0.02 eV
* C=C.O=C=S.O=C=S, energy change -0.41 ± 0.02 eV; barrier 2.60 ± 0.02 eV
* C=CC(=O)SC(=O)S, energy change 0.31 ± 0.02 eV; barrier 2.69 ± 0.02 eV
* O=C=CCOC(=S)S, energy change 0.93 ± 0.02 eV; barrier 2.77 ± 0.02 eV
* OC1=CCOC(=S)S1, energy change 0.68 ± 0.02 eV; barrier 2.95 ± 0.02 eV  ([1,3] hydrogen shift)
* O=C1CCSC(=O)S1, energy change -0.64 ± 0.02 eV; barrier 3.01 ± 0.09 eV  ([1,3] shift of a group)
* O=CCC(=O)SC=S, energy change 0.52 ± 0.02 eV; barrier 3.36 ± 0.09 eV

**C=C=C1CC(C)(CO)C1(C)C**
* C=CC(=C)C(C)(C)C(=C)CO, energy change -0.45 ± 0.02 eV; barrier 2.63 ± 0.09 eV
* C=C=C1CC(C)C1(C)C.C=O, energy change 0.86 ± 0.02 eV; barrier 3.97 ± 0.02 eV  (loss of formaldehyde)